Loss of hydrogen chloride, calculated (electronic energies, gas phase; products apart; closed-shell steps only)

(barrier, reaction energy; kJ/mol)
CC[C@](CO)(CCl)[C@H](C)CCl → C=C(C)C(CC)(CO)CCl.Cl: 239 ± 3, +63 ± 3
C=CC(C)(Cl)C=N → C=CC(C)=C=N.Cl: 255 ± 9, +83 ± 2
CO[C@H](Cl)[C@H](O)ON → CO/C=C(\O)ON.Cl: 219 ± 2, +98 ± 2
FCC(Cl)Br → Cl.F/C=C/Br: 286 ± 1, +77 ± 1
O=C1OC(CCCl)=CC1Br → C=CC1=CC(Br)C(=O)O1.Cl: 271 ± 3, +67 ± 3
NC(S)(Cl)N1CS1 → Cl.N=C(S)N1CS1: 108 ± 2, +36 ± 2